Substituent effects on [R]CF with cyanomethanide (hydrogen transfer between molecules), calculated (electronic energies, gas phase; relative to the pair in contact; products in contact; lowest routes found; ±0.6 kcal/mol)

R = cyanomethyl: N#CCCF.[CH2-]C#N → CC#N.N#CC[CH-]F

| R | barrier (kcal/mol) | reaction energy (kcal/mol) |
|---|---|---|
| benzyl | 31 | 26 |
| bromo | 13 | 6 |
| acetyl | 12 | -9 |
| cyanomethyl | 25 | 22 |
| 4-fluorophenyl | 18 | 9 |
| 4-pyridyl | 14 | -2 |
| methoxycarbonyl | 9 | -5 |
| vinyl | 19 | 12 |